Calculated relative energies of isomers, eV (electronic energies, gas phase; best shapes found; ±0.03 eV)

isomer,energy
C[C@@]12CC[C@@](C)(N=C1N)OC2,0.00
C[C@@]12CC[C@@](C)(NC1=N)OC2,0.02
CCC1(C)COC(C)=NC1=N,0.30
CC1=NC(=N)C(C)(CO)CC1,0.33
C[C@@H]1CC[C@@](C)(NC#N)OC1,0.64
C=C1CCC(C)(C(=N)N)CO1,0.81

isomer,energy
CCC1(PC)CCCO1,0.00
C=CCC(O)(CC)PC,0.39
C/C=C(/CCCO)PC,0.40
CC/C(CCCO)=P\C,0.42
CCCO/C(CC)=P/C,0.44
CC/C(=C/CCO)PC,0.44

isomer,energy
O=C(O)/C=C(\C(=O)[O-])C(F)F,0.00
O=C1OC([O-])=CC1(O)C(F)F,1.04
O=C1CC([O-])(C(F)F)C(=O)O1,1.14
O=C(O)C(O)(C#C[O-])C(F)F,2.08
O=C1OC(O)=CC1([O-])C(F)F,2.55

isomer,energy
C=CC(=N)C#CC,0.00
CC#CC1=CCN1,0.87
C=C=C(N)C#CC,0.87
C=C=C1C(=N)C1C,1.37

isomer,energy
CC/C(=C/C(C)=O)NC,0.00
CC/C(CC(C)=O)=N\C,0.38
C=C(O)C/C(CC)=N/C,0.76
CCC(/C=C(\C)O)=N\C,0.79
[CH2-][N+]1=C(CC)CC1(C)O,2.28

isomer,energy
CC(Cl)=C=CC=O,0.00
CC(Cl)C#CC=O,0.26
C=C(Cl)C#CCO,0.68
CC(Cl)=C=C=CO,0.74